[1,3] hydrogen shift, calculated barrier and reaction energy (electronic energies, gas phase; closed-shell steps only)

barrier, reaction energy in kcal/mol
NC1=C=CC=CO1>>N=c1cccco1  24.9 ± 0.5  -43.0 ± 0.5
CCC(O)C(=N)NC>>CCC(O)/C(N)=N\C  48.5 ± 0.6  3.4 ± 0.6
O=C=CC(F)=S>>O=C=C=C(F)S  48.8 ± 0.4  21.5 ± 0.4
C/N=C/C(=S)CBr>>CN=C=C(S)CBr  64.7 ± 2.1  10.3 ± 0.5
CC/C(=C/O)C(C)O>>CC[C@@H](C=O)[C@H](C)O  69.0 ± 0.3  -5.2 ± 0.3
C/C=C(\CC[SiH2]N)C(C)=O>>C=C(O)/C(=C/C)CC[SiH2]N  69.7 ± 0.7  14.9 ± 0.7
COC(C#CCl)OC(C)=O>>C=C(O)OC(C#CCl)OC  74.5 ± 0.7  27.2 ± 0.7
C=CC(O)(CO)C(C)=O>>C=CC(O)(CO)C(=C)O  75.1 ± 0.4  11.9 ± 0.4
C/N=C/C=[O+]/C(C)=O>>C=C(O)/[O+]=C/C=N/C  85.6 ± 0.6  19.9 ± 0.6
N=CC(CCl)CCN>>N/C=C(\CCl)CCN  92.8 ± 0.6  -0.1 ± 0.6